Calculated reactions (gas phase, no zero-point energy; relative to separate molecules; closed-shell steps only; machine-learned potential)

From CC(=C=O)SS.CP1OC1(O)S

| product | barrier (kcal/mol) | kind |
|---|---|---|
| C[C@@H](SS)C(=O)O[C@]1(S)OP1C | 30.7 ± 0.8 | addition |

From C[C@H]1[C@H](C)CS[C@@H]1C

| product | barrier (kcal/mol) | kind |
|---|---|---|
| C=C[C@@H](C)[C@H](C)CS | 72.8 ± 0.6 |  |
| C/C=C(\C)C(C)CS | 77.7 ± 2.1 |  |
| C[C@@H]1CCSC[C@H]1C | 100.2 ± 0.6 |  |
| C=C[C@H](C)[C@@H](C)SC | 108.9 ± 0.6 |  |

From [SiH3]C1(S/C=C/Cl)CCC1

| product | barrier (kcal/mol) | kind |
|---|---|---|
| S=CCCl.[SiH3]C1=CCC1 | 45.5 ± 0.6 |  |
| S=CCCl.[SiH2]=C1CCC1 | 56.0 ± 0.6 |  |

From C[C@@H]1CS[C@@H](C)C1

| product | barrier (kcal/mol) | kind |
|---|---|---|
| C=CCC(C)CS | 70.5 ± 0.5 |  |

From C/C=C(\Cl)CCNC

| product | barrier (kcal/mol) | kind |
|---|---|---|
| CC=C=CCNC.Cl | 67.0 ± 0.6 | loss of hydrogen chloride |
| CN[C@@H]1C[C@H](Cl)[C@H]1C | 75.5 ± 0.6 |  |

From CCC(O)CBr.OPSS

| product | barrier (kcal/mol) | kind |
|---|---|---|
| CCC(CBr)OP(O)SS.[H][H] | 68.1 ± 0.7 |  |